Substituent effects on [R]C1=CC(=O)NC1=O with formic acid (addition), calculated (electronic energies, gas phase; relative to separate molecules; lowest routes found; ±0.9 kcal/mol)

R = isopropenyl: C=C(C)C1=CC(=O)NC1=O.O=CO → C=C(C)C1(OC=O)CC(=O)NC1=O

R,barrier / kcal/mol,reaction energy / kcal/mol
amino,23.5,-8.6
methoxy,27.7,-12.8
fluoromethyl,33.9,-13.4
cyclobutyl,34.2,-13.4
hydroxymethyl,34.3,-13.5
methoxycarbonyl,36.0,-12.8
isopropenyl,36.6,-8.6
cyano,39.0,-8.3